Easiest reactions found, calculated (electronic energies, gas phase; products apart; closed-shell steps only)

C=C/C=C(/C)C1CC1

| product | reaction energy (eV) | barrier (eV) |
|---|---|---|
| C/C=C\C(C)=C1CC1 | 0.44 ± 0.01 | 1.84 ± 0.02 |
| C=C=C/C(C)=C/CC | 0.15 ± 0.01 | 3.16 ± 0.02 |
| C=C(/C=C/C)C1CC1 | -0.05 ± 0.01 | 3.63 ± 0.02 |
| C[C@H]1C=CC[C@@H]2C[C@@H]21 | -0.75 ± 0.01 | 3.82 ± 0.09 |

---

C=C(N)C1CC1

| product | reaction energy (eV) | barrier (eV) |
|---|---|---|
| CC(=N)C1CC1 | -0.23 ± 0.02 | 2.64 ± 0.02 |
| C=CCC(=C)N | -0.27 ± 0.02 | 2.80 ± 0.09 |
| C[C@@]1(N)[C@H]2C[C@H]21 | 0.92 ± 0.02 | 3.24 ± 0.02 |
| [CH-]=C([NH3+])C1CC1 | 3.03 ± 0.02 | 3.26 ± 0.02 |
| CCC1CC1=N | 0.51 ± 0.02 | 3.31 ± 0.02 |
| [CH2-]C([NH3+])=C1CC1 | 3.08 ± 0.02 | 3.43 ± 0.02 |

---

CP(C)/C=C/C1CC1

| product | reaction energy (eV) | barrier (eV) |
|---|---|---|
| C=C/C=C\CP(C)C | -0.41 ± 0.02 | 2.61 ± 0.09 |
| C=CC/C=C/P(C)C | -0.23 ± 0.02 | 2.63 ± 0.09 |
| CCC=C=CP(C)C | 0.09 ± 0.02 | 2.65 ± 0.09 |
| C/C=C/C=C/P(C)C | -0.53 ± 0.02 | 2.70 ± 0.09 |

---

O=C(O)/C=C(\CO)C1CC1

| product | reaction energy (eV) | barrier (eV) |
|---|---|---|
| OC1(O)C=C(C2CC2)CO1 | 0.32 ± 0.02 | 1.91 ± 0.02 |
| C=C(CO)C1CC1.O=C=O | -0.05 ± 0.02 | 2.84 ± 0.02 |

---

CO/C=C(/C1CC1)S(C)=O

| product | reaction energy (eV) | barrier (eV) |
|---|---|---|
| [CH2-][S+](O)/C(=C\OC)C1CC1 | 1.27 ± 0.03 | 2.30 ± 0.03 |
| CO[S+](C)/C(=C\[O-])C1CC1 | 0.32 ± 0.03 | 2.85 ± 0.03 |
| C=C/C(=C/OC)SC.C=O | -0.09 ± 0.03 | 3.28 ± 0.03 |
| COC1[C-]([S+](C)O)C2CC21 | 1.39 ± 0.03 | 3.91 ± 0.03 |

---

CS/C=C(\C1CC1)P(C)C

| product | reaction energy (eV) | barrier (eV) |
|---|---|---|
| C=C/C=C(\CSC)P(C)C | -0.35 ± 0.03 | 2.36 ± 0.03 |
| C.CP(C)C(C=S)=C1CC1 | 1.10 ± 0.03 | 3.06 ± 0.09 |